Easiest calculated reactions found for COC(=O)C1=CCC1, by partner (gas phase, electronic energies; relative to separate molecules; ±0.6 kcal/mol)

barrier and reaction energy in kcal/mol
2-methoxybutadiene → COC(=O)[C@@]12CC[C@@H]1CC=C(OC)C2   18.4   -44.9
methylenetrimethylphosphorane → COC(=O)C12CCC1P(C)(C)(C)C2   23.6   -13.9
furan → COC1=C2CC[C@@H]2[C@H]2OC=C[C@H]2O1   34.5   +10.6
methylamine → CNC(O)(OC)C1=CCC1   38.8   +3.2